Computed reactions, easiest found (gas phase, electronic energies; relative to separate molecules; products apart, ions in contact; machine-learned potential)

**CN.NC1=CC(=O)NC1=O**
→ CNC(=O)/C=C(/N)C(N)=O: barrier 1.60 ± 0.03 eV, ΔE = -0.61 ± 0.03 eV
→ CNC1(N)CC(=O)NC1=O: barrier 1.75 ± 0.03 eV, ΔE = -0.58 ± 0.03 eV
→ CN.N/C=C/C(=O)N=C=O: barrier 2.57 ± 0.03 eV, ΔE = 0.76 ± 0.03 eV
→ C=[NH2+].Nc1cc(O)[nH]c1[O-]: barrier 2.62 ± 0.09 eV, ΔE = 2.47 ± 0.09 eV


**BC.CS(=O)(=O)C1=CC(=O)NC1=O**
→ B[C@@]1(S(C)(=O)=O)C(=O)NC(=O)[C@H]1C: barrier 0.31 ± 0.04 eV, ΔE = -1.36 ± 0.04 eV


**BC.O=C1C=C(c2cccs2)C(=O)N1**
→ CBC1C=CS/C1=C1/CC(=O)NC1=O: barrier 0.87 ± 0.04 eV, ΔE = -0.87 ± 0.04 eV
→ C[BH-]1[S+]2CC=CC12C1=CC(=O)NC1=O: barrier 1.59 ± 0.04 eV, ΔE = -0.79 ± 0.04 eV
→ C[BH-]1OC2=[NH+]C(=O)CC2=C2SC=CC12: barrier 1.73 ± 0.04 eV, ΔE = -1.50 ± 0.04 eV


**BC.O=C1C=C([SiH3])C(=O)N1**
→ CBC1([SiH3])CC(=O)NC1=O: barrier -0.12 ± 0.03 eV, ΔE = -1.70 ± 0.03 eV
→ CB[C@@H]1C(=O)NC(=O)[C@H]1[SiH3]: barrier -0.10 ± 0.03 eV, ΔE = -1.55 ± 0.03 eV